Loss of methanethiol: 10 computed examples (gas phase, electronic energies; products apart; closed-shell steps only; from a machine-learned potential, ±0.6 kcal/mol)

reaction energy in kcal/mol
CS/C(C)=N\N>>CC#[N+][NH-].CS  48.4
CSC(N)=C=C(C)CO>>CC(=C=C=N)CO.CS  27.4
CN[C@@]1(SC)O[C@H]1S>>C/N=C1/OC1S.CS  23.6
COC(C)C(O)(O)SC>>COC(C)C(=O)O.CS  -0.4
CSC1(C)CCCOC1>>CC1=COCCC1.CS  18.8
CO/C=N/C(N)SC>>CO/C=N/C=N.CS  14.4
CSC1(C)CCCOC1>>CC1=CCCOC1.CS  22.2
CSCC(C)/C(C)=C(/C)Cl>>C=C(C)/C(C)=C(/C)Cl.CS  22.2
CSN(O)C(C)C(C)C>>CC(C)C(C)N=O.CS  15.3
CSC(=O)[C@@H]1S[C@@H]1N>>CS.O=C1N[C@H]2S[C@@H]12  33.4